Computed reactions and barriers (gas phase, electronic energies; relative to separate molecules; products apart, ions in contact; from a machine-learned potential)

CC1=C[C:1](=O)[C:2]1(C)C>>CC(C=[C:1]=O)=[C:2](C)C
broken C1-C2
barrier 32.3 ± 0.3 kcal/mol   ΔE = 2.8 ± 0.4 kcal/mol

C[C:1]1=[CH:2][C:3](=O)[C:4]1(C)C>>C[C:1]#[CH:2].C[C:4](C)=[C:3]=O
broken C1-C4, C2-C3
barrier 67.6 ± 0.3 kcal/mol   ΔE = 43.2 ± 0.4 kcal/mol

C[C:1]1=C[C:2](=O)[C:3]1(C)[CH3:4]>>C[CH:1](C=[C:2]=O)[C:3](C)=[CH2:4]
broken C2-C3, C4-H5; formed C1-H5
barrier 81.5 ± 2.0 kcal/mol   ΔE = 7.0 ± 0.3 kcal/mol

CC1=C[C:1](=O)[C:2]1(C)[CH3:3]>>C/C(=C/[CH:1]=O)[C:2](C)=[CH2:3]
broken C1-C2, C3-H4; formed C1-H4
barrier 84.0 ± 0.3 kcal/mol   ΔE = 2.6 ± 0.4 kcal/mol

C[C:3]1(C)C([CH3:1])=C[C:2]1=O>>C[CH:3](C)C(C=[C:2]=O)=[CH2:1]
broken C1-H4, C2-C3; formed C3-H4
barrier 103.4 ± 2.0 kcal/mol   ΔE = 4.1 ± 0.4 kcal/mol

C[N:1]1[O:2]C=C(Cl)[C@@H:3](O)[C@@H:4]1F>>C/[N:1]=[CH:4]\F.O/[CH:3]=C(\Cl)C=[O:2]
broken N1-O2, C3-C4
barrier 28.2 ± 0.7 kcal/mol   ΔE = -16.9 ± 0.7 kcal/mol

C[N:1]1[O:2]C=C(Cl)[C@H:3](O)[C@H:4]1F>>C/[N:1]=[CH:4]/F.O/[CH:3]=C(\Cl)C=[O:2]
broken N1-O2, C3-C4
barrier 29.7 ± 0.7 kcal/mol   ΔE = -16.1 ± 0.7 kcal/mol

C[N:1]1[C@@H](F)[C@H](O)[C:3](Cl)=C[O:2]1>>C[N:1]1[C@@H](F)[C@H](O)[C@:3]1(Cl)C=[O:2]
broken N1-O2; formed N1-C3
barrier 39.6 ± 2.1 kcal/mol   ΔE = -23.1 ± 0.7 kcal/mol

O[C@H]1C(Cl)=C[O:3][N:2]([CH3:1])[C@@H]1F>>O[C@@H](/C(Cl)=C\[OH:3])[C@@H](F)[N:2]=[CH2:1]
broken C1-H4, N2-O3; formed O3-H4
barrier 48.4 ± 2.1 kcal/mol   ΔE = -21.7 ± 0.7 kcal/mol

C=C[NH:1][O:2]C1=C=NCC1O>>C=C[NH-:1].OC1C[N+]#CC1=[O:2]
broken N1-O2
barrier 8.0 ± 2.1 kcal/mol   ΔE = -30.6 ± 2.1 kcal/mol

OC1CN=[C:4]=C1[O:3][NH:2]C=[CH2:1]>>OC1CN=[C:4]([CH2:1]C=[NH:2])C1=[O:3]
broken N2-O3; formed C1-C4
barrier 8.8 ± 2.1 kcal/mol   ΔE = -124.3 ± 2.1 kcal/mol

CC(Cl)C1=C[CH2:1][CH2:2]1>>CC(Cl)C(C=[CH2:1])=[CH2:2]
broken C1-C2
barrier 36.3 ± 0.5 kcal/mol   ΔE = -7.8 ± 0.5 kcal/mol

C[CH:1](C1=C[CH2:3]C1)[Cl:2]>>C/[CH:1]=C1/C=[CH:3]C1.[ClH:2]
broken C1-Cl2, C3-H4; formed Cl2-H4
barrier 52.1 ± 0.5 kcal/mol   ΔE = 19.1 ± 0.5 kcal/mol

C[CH:1](C1=C[CH2:3]C1)[Cl:2]>>C/[CH:1]=C1\C=[CH:3]C1.[ClH:2]
broken C1-Cl2, C3-H4; formed Cl2-H4
barrier 52.5 ± 0.5 kcal/mol   ΔE = 19.3 ± 0.5 kcal/mol

C[CH:1](C1=C[CH2:3][CH2:4]1)[Cl:2]>>C/[CH:1]=C(\C=[CH2:3])[CH2:4][Cl:2]
broken C1-Cl2, C3-C4; formed Cl2-C4
barrier 71.9 ± 0.5 kcal/mol   ΔE = -7.6 ± 0.5 kcal/mol

CC(Cl)[C:1]1=[CH:2]C[CH2:3]1>>C[C@H](Cl)[C@H:1]1[C@@H:2]2C[C@H:3]12
broken C3-H4; formed C1-H4, C2-C3
barrier 82.0 ± 0.5 kcal/mol   ΔE = 18.0 ± 0.5 kcal/mol

C/C(=[CH:1]/Br)[NH:2]O.C1N2P1C[C:4]2=[CH2:3]>>C/C([C@H:1](Br)[C@@:4]1([CH3:3])CP2CN21)=[N:2]/O
broken N2-H5; formed C1-C4, H5-C3
barrier 35.9 ± 0.9 kcal/mol   ΔE = -39.1 ± 0.8 kcal/mol

C1N2P1C[C:4]2=[CH2:3].ON/C([CH3:1])=[CH:2]\Br>>ONC(=[CH2:1])[C@H:2](Br)[C@@:4]1([CH3:3])CP2CN21
broken C1-H5; formed C2-C4, H5-C3
barrier 38.9 ± 0.8 kcal/mol   ΔE = -26.4 ± 0.8 kcal/mol

C/[C:1](NO)=[CH:2]/Br.C1N2C(=[CH2:3])[CH2:4]P12>>C[C:1](NO)([CH2:2]Br)[CH2:3]C1=[CH:4]P2CN12
broken C4-H5; formed C1-C3, C2-H5
barrier 39.2 ± 0.9 kcal/mol   ΔE = -20.3 ± 0.8 kcal/mol

C/C(N[CH3:1])=[C:2](\F)Cl>>C[C-]([NH+]=[CH2:1])[CH:2](F)Cl
broken C1-H3; formed C2-H3
barrier 49.4 ± 0.5 kcal/mol   ΔE = 20.1 ± 0.5 kcal/mol

C/C([NH:1]C)=[C:2](\F)Cl>>C/C(=[N:1]\C)[CH:2](F)Cl
broken N1-H3; formed C2-H3
barrier 54.3 ± 0.5 kcal/mol   ΔE = -7.3 ± 0.5 kcal/mol

C[NH:1]/C(=C(/F)Cl)[CH3:2]>>C[NH2+:1]C([C-](F)Cl)=[CH2:2]
broken C2-H3; formed N1-H3
barrier 74.3 ± 0.5 kcal/mol   ΔE = 56.5 ± 0.5 kcal/mol

CN/C([CH3:1])=[C:2](/F)Cl>>CNC(=[CH2:1])[CH:2](F)Cl
broken C1-H3; formed C2-H3
barrier 75.1 ± 0.5 kcal/mol   ΔE = -4.2 ± 0.5 kcal/mol